Calculated relative energies of isomers, kJ/mol (gas phase, electronic energies; best shapes found; machine-learned potential)

| isomer | energy |
|---|---|
| CP1CCC=N1 | 0 |
| [C-]#[N+]P(C)CC | 53 ± 2 |
| C=PCCC=N | 124 ± 2 |

| isomer | energy |
|---|---|
| C=CNCC(Cl)C(=O)O | 0 |
| O=C1OCCNCC1Cl | 5 ± 3 |
| O=C1C(Cl)CN1CCO | 43 ± 3 |
| C=NCC(Cl)C(=O)OC | 43 ± 3 |
| O=CCNCC(Cl)C=O | 77 ± 3 |
| O[C@@]12OCCN1C[C@H]2Cl | 88 ± 3 |
| C=NCCO/C(O)=C/Cl | 141 ± 3 |

| isomer | energy |
|---|---|
| O=C[C@@]12C[C@]1(O)C=CO2 | 0 |
| C=COC(=C=O)C(C)=O | 9 ± 2 |
| CC1(O)C=COC1=C=O | 12 ± 2 |
| CC(=O)/C=C\OC=C=O | 39 ± 2 |
| CC(=O)/C=C\OC#CO | 179 ± 2 |
| C=C(O)/C=C\OC#CO | 221 ± 2 |

| isomer | energy |
|---|---|
| C=C(F)C(C)(C)O | 0 |
| CC(C)=C(F)CO | 14 ± 2 |
| CC(C)C1(F)CO1 | 37 ± 2 |

| isomer | energy |
|---|---|
| SCC1COCS1 | 0 |
| CC1(SCO)CS1 | 21 ± 2 |
| C=C(CS)SCO | 40 ± 2 |

| isomer | energy |
|---|---|
| C/C=C\C=C\OCC | 0 |
| CC/C=C/[C@@H]1O[C@@H]1C | 28 ± 1 |
| C=C/C=C\COCC | 30 ± 1 |

| isomer | energy |
|---|---|
| O/C=C1/N=C(S)CO1 | 0 |
| CO/C(=C\O)N=C=S | 22 ± 2 |
| COC1=NC(=S)C1O | 73 ± 2 |

| isomer | energy |
|---|---|
| CC(C)OC(=S)C(N)=O | 0 |
| CC(C)OC(=S)C(=N)O | 51 ± 3 |
| CC(C)OC1(S)NC1=O | 202 ± 3 |

| isomer | energy |
|---|---|
| C=C([SiH3])C(=N)/C=C\C | 0 |
| C/C=C1/CC([SiH3])C1=N | 16 ± 2 |
| CC#C/C(N)=C(/C)[SiH3] | 45 ± 2 |
| C=C([SiH3])C(N)=C=CC | 67 ± 2 |
| C/C=C1/C(=N)C1(C)[SiH3] | 115 ± 2 |
| C=CC1=C(N)C1(C)[SiH3] | 134 ± 2 |
| C=C([SiH2-])C(=[NH2+])/C=C/C | 147 ± 9 |
| C=C([SiH2-])C(=[NH2+])/C=C\C | 160 ± 9 |

| isomer | energy |
|---|---|
| CC(=O)C(=O)NN | 0 |
| C=C(O)C(=O)NN | 34 ± 2 |
| CC(=O)/C(O)=N\N | 46 ± 2 |
| C/C(O)=C(\[O-])N=[NH2+] | 123 ± 2 |